Calculated reaction energies (gas phase, electronic energies; reactants and products apart; closed-shell steps only; ±0.7 kcal/mol)

reactant: CN1C[C:2](=O)C(C)(C)[CH:1]1C
product: C[N+]1=[C:1](C)C(C)(C)[CH:2]([O-])C1
bonds: broken C1–H3; formed C2–H3
reaction energy: 44.7 kcal/mol

reactant: CC1(C)C(=O)C[N:3](C)[CH:2]1[CH3:1]
product: CC(C)(C(=O)C[NH:3]C)[CH:2]=[CH2:1]
bonds: broken C1–H4, C2–N3; formed N3–H4
reaction energy: 19.3 kcal/mol

reactant: CC1(C)C(=O)C[N:2]([CH3:3])[CH:1]1C
product: CC(C)(C(=O)C[N:2]=[CH2:3])[CH2:1]C
bonds: broken C1–N2, C3–H4; formed C1–H4
reaction energy: 15.5 kcal/mol

reactant: CN1CC(=O)[C:3](C)(C)[CH:2]1[CH3:1]
product: CN(CC(=O)[CH:3](C)C)[CH:2]=[CH2:1]
bonds: broken C1–H4, C2–C3; formed C3–H4
reaction energy: 18.6 kcal/mol

* * *

reactant: C1=C[CH2:4][BH:2][CH2:3]1.C[N:1]1[C@H]2NN[C@H]21
product: C[N+:1]1([BH2-:2]/[CH:3]=C\C=[CH2:4])C2NNC21
bonds: broken B2–C4, C3–H5; formed N1–B2, B2–H5
reaction energy: -12.9 kcal/mol

reactant: B1C[CH:2]=[CH:3]C1.CN1[C@H]2N[NH:1][C@H]21
product: CN1[C@H]2N[N:1]([C@@H:3]3CBC[CH2:2]3)[C@H]21
bonds: broken N1–H4; formed N1–C3, H4–C2
reaction energy: -18.8 kcal/mol

* * *

reactant: CC[SiH2][OH:3].O=[C:1]1CC[N:2]1O
product: CC[SiH2][O:3][C:1](=O)CC[NH:2]O
bonds: broken C1–N2, O3–H4; formed C1–O3, N2–H4
reaction energy: -25.4 kcal/mol

reactant: CC[SiH2][OH:3].ON1CC[C:2]1=[O:1]
product: CC[SiH2][O:3][C:2]1([OH:1])CCN1O
bonds: broken O3–H4; formed O1–H4, C2–O3
reaction energy: -3.0 kcal/mol

reactant: CC[SiH2][OH:3].O=[C:1]1N(O)C[CH2:2]1
product: CC[SiH2][O:3][C:1](=O)N(O)C[CH3:2]
bonds: broken C1–C2, O3–H4; formed C1–O3, C2–H4
reaction energy: -31.6 kcal/mol

* * *

reactant: O=C=C=C1N[C:1]2(CC2)[S:2]1
product: O=C=C=C([NH+]=[C:1]1CC1)[S-:2]
bonds: broken C1–S2
reaction energy: 23.8 kcal/mol

reactant: O=C=C=[C:1]1[NH:2][C:3]2(CC2)[S:4]1
product: C1C[C:3]1=[S:4].O=C=C=[C:1]=[NH:2]
bonds: broken C1–S4, N2–C3
reaction energy: 24.9 kcal/mol

reactant: O=C=[C:1]=C1SC2(CC2)[NH:2]1
product: O=C=[CH:1]C1=[N:2]C2(CC2)S1
bonds: broken N2–H3; formed C1–H3
reaction energy: -10.9 kcal/mol

reactant: O=C=C=C1S[C:2]2(C[CH2:3]2)[NH:1]1
product: O=C=C=C1S[C:2](C[CH3:3])=[N:1]1
bonds: broken N1–H4, C2–C3; formed C3–H4
reaction energy: -8.7 kcal/mol